Calculated reactions, lowest barriers found (electronic energies, gas phase; products apart; closed-shell steps only; machine-learned potential)

reactant: C=CO[C@@](C)(F)O[C@H](C)F
product: C=COC(C)(F)OC=C.F
barrier: 62.1 ± 0.7 kcal/mol
reaction energy: 22.2 ± 0.7 kcal/mol

reactant: C=CO[C@@](C)(F)O[C@H](C)F
product: C=C(F)OC(C)F.CC=O
barrier: 64.8 ± 0.8 kcal/mol
reaction energy: 19.9 ± 0.7 kcal/mol

reactant: C=CO[C@@](C)(F)O[C@H](C)F
product: C=COC(=C)F.CC(O)F
barrier: 70.5 ± 0.7 kcal/mol
reaction energy: 30.1 ± 0.7 kcal/mol

reactant: C=CO[C@@](C)(F)O[C@H](C)F
product: C=CF.C=COC(C)(O)F
barrier: 75.9 ± 0.7 kcal/mol
reaction energy: 25.4 ± 0.7 kcal/mol

reactant: C=CO[C@@](C)(F)O[C@H](C)F
product: CC(=O)F.CC(F)CC=O
barrier: 78.7 ± 0.8 kcal/mol
reaction energy: -7.4 ± 0.7 kcal/mol


reactant: CC1=C2CCC2O1
product: CC(=O)C1=CCC1
barrier: 18.1 ± 0.3 kcal/mol
reaction energy: -47.0 ± 0.3 kcal/mol


reactant: N=NC[Si@@H](N=S)[C@H](N)CN
product: N#[N+]C[Si@@H](N[S-])[C@H](N)CN
barrier: 15.1 ± 2.1 kcal/mol
reaction energy: -21.1 ± 2.1 kcal/mol

reactant: N=NC[Si@@H](N=S)[C@H](N)CN
product: [N-]=NC[Si@@H](N=[SH+])[C@H](N)CN
barrier: 20.2 ± 2.1 kcal/mol
reaction energy: 0.6 ± 2.1 kcal/mol

reactant: N=NC[Si@@H](N=S)[C@H](N)CN
product: N=CCN.N=NC/[SiH]=N\S
barrier: 34.9 ± 2.1 kcal/mol
reaction energy: 21.6 ± 2.1 kcal/mol

reactant: N=NC[Si@@H](N=S)[C@H](N)CN
product: N[C@@H]1C[NH2+][Si@@]12CNNS[N-]2
barrier: 46.6 ± 2.1 kcal/mol
reaction energy: -16.4 ± 2.1 kcal/mol

reactant: N=NC[Si@@H](N=S)[C@H](N)CN
product: NCC(N)/[Si](CN=[NH2+])=N/[S-]
barrier: 50.8 ± 2.1 kcal/mol
reaction energy: 16.9 ± 2.1 kcal/mol


reactant: CCC(C)C1(Br)CCC1
product: Br.CCC(C)=C1CCC1
barrier: 46.7 ± 0.6 kcal/mol
reaction energy: 22.1 ± 0.7 kcal/mol

reactant: CCC(C)C1(Br)CCC1
product: Br.CCC(C)C1=CCC1
barrier: 49.0 ± 0.6 kcal/mol
reaction energy: 25.0 ± 0.7 kcal/mol